Loss of acetic acid, calculated (gas phase, electronic energies; products apart; closed-shell steps only; ±0.03 eV)

(barrier, reaction energy; eV)
C=C(C)[C@@H]1NC(=O)[C@@H]1OC(C)=O | C=C(C)C1=CC(=O)N1.CC(=O)O | 4.04 | +1.15
C=C(O)O/C=C/C(=S)ON | C#CC(=S)ON.CC(=O)O | 2.41 | +0.49
CC(=O)O[C@@H]1NC(=O)[C@H]1O | CC(=O)O.O=C1NC=C1O | 2.34 | +1.43
CC(=O)O[C@@H]1NC(=O)[C@@H]1C(F)F | CC(=O)O.O=C1N=CC1C(F)F | 1.57 | +1.31
CC(=O)O[C@@H]1NC(=O)[C@H]1C | CC(=O)O.CC1=CNC1=O | 2.29 | +1.48
CC(=O)O[C@@H]1NC(=O)[C@H]1C | CC(=O)O.CC1C=NC1=O | 1.60 | +1.35